Calculated reaction path (gas phase, electronic energies; ±0.8 kcal/mol)

C=C=C(C)C1=C(C)NC1=O → C=C=C(C)C(=C=O)C(C)=N (ring opening)

Start (Å)
C -0.77 0.01 3.39
C -0.71 -0.18 2.10
C -0.64 -0.37 0.80
C -1.62 -1.27 0.08
C 0.39 0.27 0.01
C 0.74 0.39 -1.29
C 0.33 -0.14 -2.61
N 1.75 1.41 -1.11
C 1.53 1.21 0.32
O 2.12 1.62 1.26
H -0.23 -0.63 4.07
H -1.36 0.82 3.80
H -2.34 -1.69 0.78
H -2.16 -0.72 -0.68
H -1.09 -2.09 -0.41
H 1.18 -0.62 -3.10
H -0.47 -0.87 -2.52
H 0.01 0.68 -3.25
H 2.69 1.21 -1.44

Saddle point (Å), 14.1 kcal/mol above the start
C -0.96 0.10 3.36
C -0.79 -0.10 2.08
C -0.61 -0.31 0.79
C -1.58 -1.17 0.03
C 0.52 0.27 0.07
C 0.89 0.44 -1.28
C 0.38 -0.23 -2.52
N 1.87 1.33 -1.25
C 1.58 1.00 0.61
O 2.27 1.36 1.48
H -0.50 -0.55 4.10
H -1.55 0.93 3.72
H -2.38 -1.52 0.69
H -2.03 -0.62 -0.80
H -1.08 -2.05 -0.39
H 1.22 -0.48 -3.16
H -0.19 -1.12 -2.30
H -0.25 0.47 -3.06
H 2.57 1.29 -1.98

Product (Å), -0.8 kcal/mol from the start
C -1.63 0.82 2.65
C -1.03 0.18 1.68
C -0.43 -0.48 0.72
C -0.96 -1.79 0.20
C 0.87 0.03 0.19
C 1.15 0.44 -1.19
C -0.00 0.44 -2.16
N 2.35 0.78 -1.49
C 1.86 0.17 1.06
O 2.70 0.28 1.85
H -1.37 0.62 3.69
H -2.38 1.57 2.45
H -1.89 -2.05 0.70
H -1.15 -1.75 -0.87
H -0.23 -2.58 0.38
H 0.23 1.06 -3.02
H -0.20 -0.57 -2.52
H -0.91 0.80 -1.69
H 2.41 1.08 -2.46

Changing bonds at start, saddle and product (Å; atoms numbered as listed): N8–C9 1.46, 1.92, 2.67


C=C(Cl)S/C(C)=C1\CC=CO1 → C=CCl.CC(=S)c1ccco1

Start (Å)
C -0.47 -2.30 -1.19
C -1.69 -1.85 -0.88
Cl -3.11 -2.56 -1.58
S -2.13 -0.55 0.22
C -0.57 -0.17 0.95
C -0.16 -0.92 2.17
C 0.15 0.80 0.37
C -0.12 1.61 -0.87
C 1.10 2.48 -0.92
C 1.88 2.16 0.10
O 1.37 1.16 0.91
H -0.35 -3.11 -1.88
H 0.40 -1.84 -0.74
H -0.90 -0.79 2.97
H 0.81 -0.57 2.53
H -0.09 -1.99 1.96
H -0.23 0.96 -1.75
H -1.05 2.18 -0.78
H 1.31 3.23 -1.66
H 2.84 2.55 0.42

Saddle point (Å), 45.8 kcal/mol above the start
C -0.41 -2.32 -1.23
C -1.17 -1.17 -1.18
Cl -2.39 -0.96 -2.43
S -1.89 -0.85 0.57
C -0.55 -0.07 1.32
C 0.03 -0.62 2.59
C 0.03 0.90 0.57
C -0.37 1.32 -0.74
C 0.76 2.08 -1.25
C 1.71 2.04 -0.29
O 1.31 1.35 0.82
H -0.41 -2.95 -2.10
H 0.24 -2.54 -0.40
H -0.70 -0.60 3.40
H 0.89 -0.02 2.89
H 0.35 -1.65 2.45
H -0.56 -0.04 -1.23
H -1.41 1.55 -0.97
H 0.83 2.58 -2.19
H 2.69 2.47 -0.24

Product (Å), -1.1 kcal/mol from the start
C 0.53 -2.33 -1.06
C 0.13 -1.28 -1.76
Cl -1.43 -1.20 -2.51
S -2.72 -0.30 1.25
C -1.12 -0.04 1.37
C -0.24 -0.78 2.34
C -0.46 0.91 0.50
C -0.91 1.75 -0.48
C 0.23 2.41 -1.00
C 1.30 1.93 -0.30
O 0.90 1.02 0.61
H -0.10 -3.20 -0.92
H 1.51 -2.32 -0.61
H -0.84 -1.46 2.93
H 0.27 -0.07 2.99
H 0.53 -1.33 1.80
H 0.72 -0.39 -1.91
H -1.94 1.86 -0.77
H 0.26 3.15 -1.78
H 2.35 2.14 -0.34

Bond lengths, start to saddle to product (Å; atoms in order): C2–S4 1.76, 1.92, 4.26; C8–H17 1.09, 1.46, 3.05; C2–H17 3.29, 1.28, 1.08


NC(=O)[C@@H]1C[C@H]2CCC[C@@H]1C2 → N=C(O)[C@@H]1C[C@H]2CCC[C@@H]1C2 ([1,3] hydrogen shift)

Start (Å)
C -0.10 1.79 0.42
C 1.09 1.32 1.26
C 0.74 0.13 2.15
C -0.04 -0.94 1.37
C -1.34 -0.34 0.84
C -0.81 0.60 -0.24
C 0.21 -0.30 -0.99
C 0.68 -1.33 0.06
C -0.48 -0.96 -2.17
N -0.26 -0.36 -3.37
O -1.22 -1.92 -2.05
H -0.81 2.31 1.05
H 0.24 2.50 -0.34
H 1.91 1.04 0.60
H 1.47 2.15 1.87
H 1.65 -0.30 2.57
H 0.12 0.46 2.99
H -0.21 -1.81 2.00
H -1.97 -1.11 0.40
H -1.91 0.19 1.61
H -1.59 0.96 -0.91
H 1.04 0.31 -1.36
H 0.35 -2.32 -0.25
H 1.76 -1.34 0.17
H -0.71 -0.74 -4.18
H 0.39 0.39 -3.48

Saddle point (Å), 45.4 kcal/mol above the start
C -0.08 1.82 0.48
C 1.09 1.33 1.33
C 0.71 0.09 2.16
C -0.04 -0.94 1.31
C -1.33 -0.32 0.78
C -0.78 0.67 -0.25
C 0.27 -0.19 -1.02
C 0.72 -1.27 0.01
C -0.37 -0.79 -2.22
N -0.23 -0.48 -3.48
O -1.25 -1.74 -2.17
H -0.82 2.33 1.11
H 0.28 2.57 -0.24
H 1.93 1.07 0.68
H 1.45 2.12 1.99
H 1.61 -0.35 2.59
H 0.07 0.39 2.99
H -0.22 -1.84 1.89
H -1.95 -1.07 0.28
H -1.92 0.17 1.55
H -1.54 1.06 -0.92
H 1.10 0.43 -1.35
H 0.43 -2.25 -0.35
H 1.80 -1.26 0.14
H -1.12 -1.44 -3.45
H 0.39 0.24 -3.83

Product (Å), 11.9 kcal/mol from the start
C -0.15 1.83 0.46
C 1.05 1.36 1.29
C 0.73 0.11 2.11
C -0.01 -0.94 1.27
C -1.32 -0.34 0.77
C -0.82 0.66 -0.27
C 0.25 -0.14 -1.05
C 0.72 -1.24 -0.05
C -0.29 -0.71 -2.33
N 0.10 -0.50 -3.52
O -1.34 -1.55 -2.13
H -0.89 2.30 1.12
H 0.17 2.59 -0.25
H 1.88 1.15 0.62
H 1.39 2.17 1.95
H 1.66 -0.31 2.51
H 0.11 0.37 2.96
H -0.15 -1.84 1.85
H -1.94 -1.11 0.30
H -1.90 0.13 1.56
H -1.61 1.03 -0.92
H 1.08 0.51 -1.33
H 0.42 -2.22 -0.42
H 1.81 -1.24 0.06
H -1.60 -1.84 -3.01
H 0.88 0.15 -3.52

Bond lengths, start to saddle to product (Å; atoms in order): N10–H25 1.00, 1.32, 2.23; O11–H25 2.48, 1.32, 0.96